Computed reactions and their energies (gas phase, no zero-point energy; relative to separate molecules; from a machine-learned potential, ±0.9 kcal/mol)

Start: N#CN1CC1N.O=C1CCNC1
1. N[C@H]1CN=C=N[C@@]2(CCNC2)O1; ΔE -12.3 kcal/mol
2. N=C(N1CCC(=O)C1)N1CC1N; ΔE -23.2 kcal/mol  (addition)